Computed reactions and barriers (gas phase, no zero-point energy; relative to separate molecules; products apart, ions in contact; closed-shell steps only)

reactant: C/C(O)=C/C[BH2-][O+:2]1CN[C:1]1(N)F
product: C/C(O)=C/C[BH2-][O:2]C/[NH+]=[C:1](/N)F
bonds: broken C1–O2
reaction energy: +3.0 ± 0.8 kcal/mol
barrier: 18.8 ± 0.8 kcal/mol

reactant: C/C(O)=C/C[BH2-][O+:2]1C(N)(F)N[CH2:1]1
product: C/C(O)=C/C[BH2-][O:2]C(N)(F)[NH+]=[CH2:1]
bonds: broken C1–O2
reaction energy: -3.8 ± 0.8 kcal/mol
barrier: 26.1 ± 0.9 kcal/mol

reactant: CNO[C:1](O)(/N=N/[CH2:2]O)[S:3]C
product: CNO/[C:1](O)=N/N=[CH:2]/O.C[SH:3]
bonds: broken C1–S3, C2–H4; formed S3–H4
reaction energy: -5.6 ± 0.8 kcal/mol
barrier: 45.6 ± 2.2 kcal/mol

reactant: CNO[C:1](O)(/N=N/[CH2:2]O)[S:3]C
product: CNO/[C:1](O)=N/N=[CH:2]\O.C[SH:3]
bonds: broken C1–S3, C2–H4; formed S3–H4
reaction energy: -8.6 ± 0.8 kcal/mol
barrier: 55.7 ± 0.8 kcal/mol

reactant: CSC(O)(/N=N/CO)[O:3][NH:2][CH3:1]
product: CSC(O)(/N=N/CO)[OH:3].[CH2:1]=[NH:2]
bonds: broken C1–H4, N2–O3; formed O3–H4
reaction energy: -18.8 ± 0.8 kcal/mol
barrier: 60.8 ± 0.8 kcal/mol

reactant: CCCC[O:1][CH:2](CO)[CH3:3]
product: CCCC[OH:1].OC[CH:2]=[CH2:3]
bonds: broken O1–C2, C3–H4; formed O1–H4
reaction energy: +20.0 ± 0.4 kcal/mol
barrier: 69.7 ± 0.4 kcal/mol

reactant: CC[CH2:1][CH2:2][O:3]C(C)CO
product: CC(CO)[OH:3].CC[CH:1]=[CH2:2]
bonds: broken C1–H4, C2–O3; formed O3–H4
reaction energy: +14.1 ± 0.4 kcal/mol
barrier: 72.1 ± 0.4 kcal/mol

reactant: CCCCO[CH:1](C)[CH2:2][OH:3]
product: CCCCO[C:1](C)=[CH2:2].[OH2:3]
bonds: broken C1–H4, C2–O3; formed O3–H4
reaction energy: +6.2 ± 0.4 kcal/mol
barrier: 76.3 ± 0.4 kcal/mol

reactant: CCCCO[CH:1](C)[CH2:2][OH:3]
product: CCCCO[CH2:1]C.[CH2:2]=[O:3]
bonds: broken C1–C2, O3–H4; formed C1–H4
reaction energy: +20.6 ± 0.4 kcal/mol
barrier: 104.0 ± 0.4 kcal/mol

reactant: CC=[C:1]=C(Cl)N(P(C)C)[OH:2]
product: C/C=[CH:1]/C(Cl)=[N+](/P(C)C)[O-:2]
bonds: broken O2–H3; formed C1–H3
reaction energy: -19.2 ± 0.7 kcal/mol
barrier: 20.4 ± 0.7 kcal/mol

reactant: CC=[C:1]=C(Cl)[N:2](O)[P:3](C)[CH3:4]
product: C/C=[CH:1]\C(Cl)=[N:2]/O.C[P:3]=[CH2:4]
bonds: broken N2–P3, C4–H5; formed C1–H5
reaction energy: +9.3 ± 0.7 kcal/mol
barrier: 43.0 ± 0.7 kcal/mol

reactant: COO[C:1](C)=[S:2].FC(S)CC[OH:3]
product: COO[C@@:1](C)([SH:2])[O:3]CC[C@@H](F)S
bonds: broken O3–H4; formed C1–O3, S2–H4
reaction energy: -6.4 ± 0.9 kcal/mol
barrier: 31.9 ± 0.8 kcal/mol

reactant: N=[C:1]1CN[CH:2]1N.O=NC(=O)[NH:3]F
product: N=[CH:1]CN[CH:2]=[NH2+].O=N/C([O-])=[N:3]/F
bonds: broken C1–C2, N3–H4; formed C1–H4
reaction energy: -24.7 ± 2.2 kcal/mol
barrier: 29.9 ± 2.2 kcal/mol

reactant: C/[CH:3]=C\[CH2:4]CO.CC(=O)C1[N:1]=[N:2]1
product: CC(=O)[C@H]1[N:1]([C@@H:3](C)/C=[CH:4]\CO)[NH:2]1
bonds: broken C4–H5; formed N1–C3, N2–H5
reaction energy: -9.9 ± 0.8 kcal/mol
barrier: 31.0 ± 0.8 kcal/mol

reactant: C/C(=C1\C[C@@H]2C[C@@H]2[C@@H]1[C:2]#[N:3])[OH:1]
product: CC1=C2C[C@@H]3C[C@@H]3[C@@H]2[C:2](=[NH:3])[O:1]1
bonds: broken O1–H4; formed O1–C2, N3–H4
reaction energy: +1.8 ± 0.8 kcal/mol
barrier: 55.0 ± 0.8 kcal/mol

reactant: C/C([OH:1])=[C:2]1\C[C@@H]2C[C@@H]2[C@@H]1C#N
product: CC(=[O:1])[C@H:2]1C[C@@H]2C[C@@H]2[C@@H]1C#N
bonds: broken O1–H3; formed C2–H3
reaction energy: -9.4 ± 0.8 kcal/mol
barrier: 63.6 ± 0.8 kcal/mol

reactant: C/C(=C1\C[C@@H]2C[C@@H]2[C@@H:2]1[C:3]#[N:4])[OH:1]
product: CC(C1=[C:2]([CH:3]=[NH:4])[C@H]2C[C@H]2C1)=[O:1]
bonds: broken O1–H5, C2–H6; formed C3–H6, N4–H5
reaction energy: +5.1 ± 0.8 kcal/mol
barrier: 72.3 ± 0.8 kcal/mol

reactant: N#C[C@@H]1/C(=[C:2](/[CH3:1])[OH:3])C[C@@H]2C[C@@H]21
product: N#C[C@@H]1C(=[C:2]=[CH2:1])C[C@@H]2C[C@@H]21.[OH2:3]
bonds: broken C1–H4, C2–O3; formed O3–H4
reaction energy: +30.9 ± 0.8 kcal/mol
barrier: 82.8 ± 0.8 kcal/mol